Easiest reactions found, calculated (gas phase, electronic energies; products apart, ions in contact; closed-shell steps only)

product, barrier, reaction energy (kcal/mol)

O=NC(C[SiH3])c1ccc(F)cc1
O=N[C@@H]1C[SiH2][C@@H]2C=C(F)CC=C12	65.1 ± 0.8	10.9 ± 0.9
O=N[C@@H]1C[SiH2][C@H]2C=C(F)CC=C21	66.0 ± 0.9	10.1 ± 0.9
O=N[C@@H]1C[SiH2][C@H]2C=C1CC=C2F	71.5 ± 0.8	45.0 ± 0.9
O=N/C(C[SiH3])=C1/C=CC(F)=CC1	87.4 ± 0.9	22.9 ± 2.2

O=[N+]([O-])c1ccc(COP(=O)([O-])O)cc1
O=P(O)(O)OC=C1C=CC(=[N+]([O-])[O-])C=C1	28.3 ± 1.1	24.8 ± 1.1
O=NOc1ccc(COP(=O)([O-])O)cc1	66.7 ± 1.1	5.7 ± 1.1

C#CCCBc1ccco1
B1CC=C=C[C@@H]2C=CO[C@@H]12	56.1 ± 0.7	22.9 ± 0.7
C#CCCB1C=CC=CO1	56.2 ± 0.7	-40.4 ± 0.7
C1=CB(c2ccco2)CC1	57.5 ± 0.7	-43.6 ± 0.7
B1CC=C=CC12CC=CO2	71.8 ± 0.7	31.0 ± 0.7
C#C.C=CBc1ccco1	100.8 ± 0.7	24.8 ± 0.7

C#CCBCF
C=C1CB1CF	41.6 ± 0.4	6.0 ± 0.4
FC1BC=CC1	65.1 ± 0.4	-32.2 ± 0.4

C=[O+]CC=O
COCC#[O+]	13.3 ± 0.2	-13.3 ± 0.2
C=O.CC#[O+]	47.6 ± 0.2	-28.4 ± 0.2
C=[O+]/C=C/O	56.2 ± 0.2	-5.3 ± 0.2

COC(C)N=O
CO/C(C)=[NH+]\[O-]	41.5 ± 0.4	-5.5 ± 0.4
CO/C(C)=[NH+]/[O-]	43.3 ± 0.4	-4.3 ± 0.4
C/C=N/O.C=O	43.7 ± 0.4	-3.4 ± 0.4
C=COC.N=O	50.0 ± 0.4	27.9 ± 0.4
CC=O.CN=O	58.1 ± 0.4	5.7 ± 0.4
CO/C(C)=N/O	62.9 ± 0.4	-22.9 ± 0.4
CO/C=[N+](\C)[O-]	63.1 ± 0.4	2.7 ± 0.4
CO/C=N/OC	70.0 ± 2.1	-7.5 ± 0.4